Calculated reactions (gas phase, no zero-point energy; closed-shell steps only; ±0.02 eV)

F/C(C[OH:3])=N/[C:2]#[N:1] → FC1=N[C:2](=[NH:1])[O:3]C1 (rearrangement): broken O3–H4; formed N1–H4, C2–O3; activation energy 2.41 eV, energy change -0.50 eV

F/[C:2](C[OH:3])=N/C#[N:1] → F[C:2]1(N=C=[NH:1])C[O:3]1 (rearrangement): broken O3–H4; formed N1–H4, C2–O3; activation energy 2.68 eV, energy change 0.77 eV

N#C/[N:1]=[C:2](/F)[CH2:3]O → N#C[N:1]1[C@@H:2](F)[C@H:3]1O (rearrangement): broken C3–H4; formed N1–C3, C2–H4; activation energy 2.68 eV, energy change 0.88 eV